Calculated reactions, lowest barriers found (electronic energies, gas phase; products apart; closed-shell steps only)

C#COC(F)COC
* C=C=O.CO/C=C/F, activation energy 1.76 ± 0.02 eV, ΔE -0.50 ± 0.02 eV
* C=C=O.CO/C=C\F, activation energy 1.83 ± 0.02 eV, ΔE -0.50 ± 0.02 eV
* C#CF.COCC=O, activation energy 3.47 ± 0.02 eV, ΔE 0.95 ± 0.02 eV
* C#COC(=C)F.CO, activation energy 3.48 ± 0.02 eV, ΔE 0.81 ± 0.02 eV
CC(C)(C=C=S)/N=C\O
* C=C=S.CC(C)=NC=O, activation energy 1.50 ± 0.03 eV, ΔE 0.60 ± 0.03 eV
C=CCOC1=C(C)CSCS1
* C=CCC1(C)CSCSC1=O, activation energy 1.04 ± 0.03 eV, ΔE -1.02 ± 0.03 eV
* C=CCOC(=S)C(=C)C.C=S, activation energy 1.31 ± 0.04 eV, ΔE 1.15 ± 0.03 eV
* C=CCO/C(=C(/[CH2-])C)[S+]1CS1, activation energy 2.34 ± 0.09 eV, ΔE 1.82 ± 0.03 eV
C=NOC(C)SC
* C=CSC.CN=O, activation energy 2.52 ± 0.02 eV, ΔE 1.31 ± 0.02 eV
* C=CSC.C=NO, activation energy 2.88 ± 0.02 eV, ΔE 0.75 ± 0.02 eV
CNSC(=C=N)N=S
* C=N.N=CC(=S)N=S, activation energy 1.58 ± 0.09 eV, ΔE 0.39 ± 0.09 eV
C=CCSCOC(C)(O)F
* C=CCSCOC(C)=O.F, activation energy 1.47 ± 0.03 eV, ΔE 0.10 ± 0.03 eV
* C=CC.CC(O)(F)OC=S, activation energy 1.97 ± 0.03 eV, ΔE 0.54 ± 0.03 eV
* C=CCSCO.CC(=O)F, activation energy 2.09 ± 0.03 eV, ΔE 0.27 ± 0.03 eV
* C.C=CCSCOC(=O)F, activation energy 4.06 ± 0.03 eV, ΔE 0.25 ± 0.03 eV
N=C(C#CBr)NC=O
* N#CC#CBr.N=CO, activation energy 1.60 ± 0.02 eV, ΔE 0.79 ± 0.03 eV
* N=C=C=C(Br)OC=N, activation energy 1.82 ± 0.03 eV, ΔE 1.06 ± 0.02 eV
* N/C(C#CBr)=N/C=O, activation energy 1.90 ± 0.02 eV, ΔE 0.13 ± 0.02 eV
* N=C=C=CBr.N=C=O, activation energy 2.47 ± 0.02 eV, ΔE 0.54 ± 0.02 eV
* C#CBr.N=C=NC=O, activation energy 3.63 ± 0.02 eV, ΔE 1.27 ± 0.02 eV
* N=C1/C(=C\Br)N1C=O, activation energy 4.04 ± 0.02 eV, ΔE 0.90 ± 0.02 eV
C=CNC(C)/C=C/N
* C/C=C/C(N)CC=N, activation energy 1.53 ± 0.03 eV, ΔE -0.15 ± 0.02 eV
* C=C/C=C/N.CC=N, activation energy 2.29 ± 0.03 eV, ΔE 0.53 ± 0.02 eV
* C/C=C/CN.C=C=N, activation energy 2.69 ± 0.02 eV, ΔE 1.14 ± 0.02 eV
* C/C=N/C(C)/C=C/N, activation energy 2.72 ± 0.02 eV, ΔE -0.25 ± 0.02 eV
* CC=C=CN.CC=N, activation energy 2.83 ± 0.03 eV, ΔE 1.27 ± 0.02 eV
* C/C=C/C=N.C=CN, activation energy 3.04 ± 0.02 eV, ΔE 0.55 ± 0.02 eV
CC#Cc1c[n+](C)[c-]n1C
* CC#Cc1cnc(C)n1C, activation energy 2.57 ± 0.03 eV, ΔE -1.49 ± 0.03 eV
* CC#Cc1cn(C)c(C)n1, activation energy 2.60 ± 0.03 eV, ΔE -1.40 ± 0.03 eV
* C=C=C=C1CN(C)[C]N1C, activation energy 3.24 ± 0.03 eV, ΔE 1.07 ± 0.03 eV
* CC#C/C(=N/C)C1[C]N1C, activation energy 4.81 ± 0.09 eV, ΔE 2.67 ± 0.03 eV
CCC(N)(/C=C/N)NC=O
* CCC(=N)/C=C/N.N=CO, activation energy 1.25 ± 0.03 eV, ΔE 0.95 ± 0.03 eV
* CCC([NH3+])(/C=C/N)/N=C\[O-], activation energy 2.01 ± 0.03 eV, ΔE 1.64 ± 0.03 eV
* CCC(N)(/C=C/N)/N=C/O, activation energy 2.17 ± 0.03 eV, ΔE 0.57 ± 0.03 eV
* CCC(N)(CC=N)NC=O, activation energy 3.13 ± 0.03 eV, ΔE -0.15 ± 0.03 eV
CC(O)(CO)C(O)=S
* CC(O)(CO)C(=O)S, activation energy 1.33 ± 0.02 eV, ΔE -0.08 ± 0.02 eV
* CC1(CO)SC1=O.O, activation energy 1.70 ± 0.03 eV, ΔE 0.88 ± 0.02 eV
* C[C@@]1(O)CO[C@@]1(O)S, activation energy 2.16 ± 0.02 eV, ΔE 0.77 ± 0.02 eV
* CC1(O)COC1=S.O, activation energy 2.95 ± 0.02 eV, ΔE 1.06 ± 0.02 eV
* C=C(CO)C(O)=S.O, activation energy 3.47 ± 0.02 eV, ΔE 0.70 ± 0.02 eV
C[C@@H](C[SiH3])[C@H]1OCSS1
* C/C(=C\OCSS)C[SiH3], activation energy 2.42 ± 0.03 eV, ΔE 0.58 ± 0.03 eV